Calculated reactions, lowest barriers found (electronic energies, gas phase; products apart; machine-learned potential)

Reactant: CC[C@@]1(N)C(=C=NC)[C@H]1F
Product: CCC(=N)C(F)C#CNC
Reaction energy: -9.8 ± 0.7 kcal/mol
Barrier: 31.9 ± 0.7 kcal/mol

Reactant: CC[C@@]1(N)C(=C=NC)[C@H]1F
Product: C=NC#CC(N)(CC)CF
Reaction energy: -7.2 ± 0.7 kcal/mol
Barrier: 72.9 ± 0.7 kcal/mol

* * *

Reactant: NCN=C=C(Br)Br
Product: C=N.N#CC(Br)Br
Reaction energy: -1.3 ± 0.5 kcal/mol
Barrier: 24.1 ± 0.5 kcal/mol

Reactant: NCN=C=C(Br)Br
Product: N/C=[NH+]\[C-]=C(Br)Br
Reaction energy: 11.2 ± 0.5 kcal/mol
Barrier: 59.3 ± 0.5 kcal/mol

Reactant: NCN=C=C(Br)Br
Product: Br.N/C=N\C#CBr
Reaction energy: 12.9 ± 0.5 kcal/mol
Barrier: 60.6 ± 0.5 kcal/mol

* * *

Reactant: C=CC/C(C)=C\SCO
Product: C=CCC(C)C=S.C=O
Reaction energy: 20.9 ± 0.6 kcal/mol
Barrier: 38.9 ± 0.7 kcal/mol

Reactant: C=CC/C(C)=C\SCO
Product: C=CC/C(C)=C\S.C=O
Reaction energy: 19.3 ± 0.6 kcal/mol
Barrier: 53.1 ± 0.6 kcal/mol

Reactant: C=CC/C(C)=C\SCO
Product: C#C.C=C(C)CSCO
Reaction energy: 39.0 ± 0.6 kcal/mol
Barrier: 73.7 ± 0.6 kcal/mol

* * *

Reactant: C[C@@H](OC(=O)CF)[C@@H]1CO1
Product: C=CC1CO1.O=C(O)CF
Reaction energy: 18.1 ± 0.7 kcal/mol
Barrier: 51.9 ± 0.7 kcal/mol

Reactant: C[C@@H](OC(=O)CF)[C@@H]1CO1
Product: CC(=O)C(C)OC(=O)CF
Reaction energy: -27.4 ± 0.7 kcal/mol
Barrier: 62.0 ± 2.1 kcal/mol

Reactant: C[C@@H](OC(=O)CF)[C@@H]1CO1
Product: CC(CC=O)OC(=O)CF
Reaction energy: -21.7 ± 0.7 kcal/mol
Barrier: 62.7 ± 2.1 kcal/mol

Reactant: C[C@@H](OC(=O)CF)[C@@H]1CO1
Product: C/C(=C/CO)OC(=O)CF
Reaction energy: -11.1 ± 0.7 kcal/mol
Barrier: 68.3 ± 0.7 kcal/mol